Loss of ammonia, calculated barrier and reaction energy (gas phase, no zero-point energy; products apart; closed-shell steps only; from a machine-learned potential)

(barrier, reaction energy; kJ/mol)
- C/C=C(/OC#CBr)C(C)(N)O → C/C=C(/OC#CBr)C(C)=O.N: 159 ± 3, 25 ± 3
- C/N=C(/C)C#CCC(N)N → C/N=C(/C)C#CCC=N.N: 238 ± 3, 67 ± 3
- CC(C)N(C)CON → CC(C)N(C)C=O.N: 254 ± 9, -216 ± 2
- C/C(N)=C(/C)C(C)N → C=C(N)/C(C)=C/C.N: 230 ± 2, 53 ± 2
- C[SiH2]CCC(C)(N)N → C[SiH2]CCC(C)=N.N: 244 ± 2, 47 ± 2
- C=C(C=O)CC(N)(S)NC → C=C(C=O)CC(=S)NC.N: 136 ± 3, -30 ± 3